Calculated reactions, lowest barriers found (gas phase, electronic energies; reactants and products apart; closed-shell steps only)

Reactions of COCOC[N+](=O)[O-].FB(F)F
  COCOCF.O=NOB(F)F   energy change 43 ± 4 kJ/mol; barrier 100 ± 4 kJ/mol
  COC[N+](=O)[O-].FCOB(F)F   energy change 31 ± 4 kJ/mol; barrier 312 ± 4 kJ/mol

Reactions of C1=CCC=C1.COCOCCC#N
  COCOCCC(=N)C1C=CC=C1   energy change -23 ± 4 kJ/mol; barrier 155 ± 4 kJ/mol
  N#CCCOCOCC1C=CCC1   energy change -77 ± 4 kJ/mol; barrier 252 ± 4 kJ/mol
  CO[C@H](OCCC#N)[C@@H]1C=CCC1   energy change -86 ± 4 kJ/mol; barrier 400 ± 4 kJ/mol

Reactions of C#CCCOCOC.C1=CCC=C1
  COCOCCC1=C[C@H]2C=C[C@@H]1C2   energy change -143 ± 2 kJ/mol; barrier 124 ± 2 kJ/mol

Reactions of C1=CCC=C1.COCOC
  COC(OC)C1C=CCC1   energy change -93 ± 2 kJ/mol; barrier 235 ± 9 kJ/mol
  COCOCC1CC=CC1   energy change -77 ± 2 kJ/mol; barrier 397 ± 3 kJ/mol

Reactions of C1=CCC=C1.C=CCOCOC
  COCOCCCC1C=CC=C1   energy change -92 ± 2 kJ/mol; barrier 147 ± 2 kJ/mol

Reactions of C1=CCC=C1.COCOCB(O)O
  COC[C@H]1CC=C[C@H]1OCB(O)O   energy change -43 ± 4 kJ/mol; barrier 372 ± 4 kJ/mol